Addition, calculated barrier (electronic energies, gas phase; relative to separate molecules; closed-shell steps only; from a machine-learned potential, ±0.8 kcal/mol)

barrier in kcal/mol
BrC1CC=CC1.CCN=C=S → CCNC(=S)[C@H]1C=C[C@@H](Br)C1: 39.3
C=C(Br)CSP.C=C([SiH3])NO → C=C(Br)CSPCC([SiH3])NO: 49.5
C/C(=C/O)CS.ONC#CCl → C[C@H](CS)[C@@H](O)ONC#CCl: 41.9
CCC1=CC1F.NC(N)=C(F)Cl → CC[C@H]1[C@@H](F)[C@@H]1N/C(N)=C(/F)Cl: 47.3
NCC1=CC1=O.S=C1OC=CN1Cl → NCC1(c2coc(=S)n2Cl)C=C1O: 53.1
C/C(S)=C(/O)S.N=C(Cl)OCBr → C[C@](S)(N[C@H](Cl)OCBr)C(O)=S: 39.2